Isomers, calculated energies in kcal/mol (gas phase, no zero-point energy; best shapes found; machine-learned potential, ±0.5 kcal/mol)

| isomer | energy |
|---|---|
| C[C@]1(F)OC[C@H]1Br | 0.0 |
| C[C@H]1CO[C@]1(F)Br | 1.6 |
| C/C(CO)=C(/F)Br | 5.0 |